Computed reactions, easiest found (gas phase, no zero-point energy; products in contact; ±0.6 kcal/mol)

C=C(Br)CC([O-])CC#N

| product | barrier (kcal/mol) | reaction energy (kcal/mol) | kind |
|---|---|---|---|
| C#CCC(O)CC#N.[Br-] | 11.7 | -21.3 | loss of bromide |
| N#CCC1C[C-](Br)CO1 | 20.2 | +13.3 | ring closure (ring of 5) |
| C=C=C.N#CCC=O.[Br-] | 22.5 | -7.7 |  |
| C=C([CH2-])Br.N#CCC=O | 24.2 | +20.8 | dissociation |
| C=C(Br)CC(O)[CH-]C#N | 28.8 | +6.0 | [1,3] hydrogen shift |
| C=C(Br)[CH-]C(O)CC#N | 35.3 | +6.9 | [1,3] hydrogen shift |
| C=C=CC(O)CC#N.[Br-] | 35.5 | -17.8 | loss of bromide |